Calculated relative energies of isomers, eV (electronic energies, gas phase; best shapes found; ±0.03 eV)

isomer,energy
C[C@H]1CN(C(=O)F)[C@H](C)O1,0.00
C=COC(C)N(C)C(=O)F,0.78
C=C1O[C@H](C)N(C)[C@]1(O)F,1.17